Easiest computed reactions found for N#Cc1ccccc1, by partner (gas phase, electronic energies; relative to separate molecules; machine-learned potential, ±0.9 kcal/mol)

cyclopentadiene: C1=C[C@H]2C[C@@H]1C(c1ccccc1)=N2, barrier 28 kcal/mol, ΔE -5 kcal/mol
pyridine: C1=C[C@@H]2C=N[C@H]1N=C2c1ccccc1, barrier 42 kcal/mol, ΔE 16 kcal/mol
1,3-butadiene: C=C[C@@H]1C[C@H]2C=C[C@]1(C#N)C=C2, barrier 34 kcal/mol, ΔE 7 kcal/mol
imidazole: N#CC1=C[C@@H]2C=C[C@H]1[C@@H]1NC=N[C@H]21, barrier 42 kcal/mol, ΔE 17 kcal/mol
hydrogen fluoride: N=C(F)c1ccccc1, barrier 47 kcal/mol, ΔE -5 kcal/mol
dimethylborane: CB(C)N=C=C1C=CC=CC1, barrier 42 kcal/mol, ΔE -2 kcal/mol